Lowest calculated barriers found (gas phase, electronic energies; reactants and products apart; closed-shell steps only)

Start: C#CC(=O)O.Nc1ccccc1
1. NC1=C[C@H]2C=C[C@@H]1C=C2C(=O)O; activation energy 1.38 ± 0.04 eV; energy change -0.63 ± 0.04 eV
2. NC1=C[C@H]2C=C[C@@H]1C(C(=O)O)=C2; activation energy 1.44 ± 0.04 eV; energy change -0.66 ± 0.04 eV
3. N[C@@]12C=C[C@@H](C=C1)C(C(=O)O)=C2; activation energy 1.48 ± 0.04 eV; energy change -0.46 ± 0.04 eV
4. C=C(C(=O)O)C1C=CC=CC1=N; activation energy 1.52 ± 0.04 eV; energy change -0.74 ± 0.04 eV
5. C#CC(O)(O)C1C=CC=CC1=N; activation energy 1.63 ± 0.04 eV; energy change 0.97 ± 0.04 eV
6. Nc1ccccc1C=C=C(O)O; activation energy 1.91 ± 0.04 eV; energy change -0.15 ± 0.04 eV
7. NC1=CC(C#CC(=O)O)C=CC1; activation energy 2.35 ± 0.04 eV; energy change 0.29 ± 0.04 eV

---

Start: C/C=C(\Cl)NN.CC1=NOC1=O
1. C=C1C(=O)ON1C(Cl)(CC)NN; activation energy 1.38 ± 0.04 eV; energy change -0.78 ± 0.04 eV
2. C=C[C@](Cl)(NN)[C@]1(O)ON=C1C; activation energy 1.99 ± 0.04 eV; energy change -0.19 ± 0.04 eV

---

Start: CO[C@@]1(S)C[C@H](C)C1
1. CC1CC(=S)C1.CO; activation energy 1.71 ± 0.02 eV; energy change 0.66 ± 0.02 eV
2. COC(=S)CC(C)C; activation energy 2.72 ± 0.02 eV; energy change -0.88 ± 0.02 eV

---

Start: C#CC(C)(C)N=C=C=C
1. C=C(C#N)C=C=C(C)C; activation energy 0.57 ± 0.03 eV; energy change -2.21 ± 0.03 eV
2. C#CC(=C)C.C=CC#N; activation energy 1.37 ± 0.03 eV; energy change -0.90 ± 0.03 eV

---

Start: C#C.P
1. C#CP.[H][H]; activation energy 4.31 ± 0.01 eV; energy change 0.27 ± 0.01 eV

---

Start: N/C=C(\P)O[SiH]1CC1
1. N=CC(P)O[SiH]1CC1; activation energy 2.02 ± 0.02 eV; energy change 0.06 ± 0.02 eV
2. NC=C=P.O[SiH]1CC1; activation energy 2.47 ± 0.02 eV; energy change 0.91 ± 0.02 eV
3. N=CC(=P)O[SiH]1CC1.[H][H]; activation energy 2.72 ± 0.02 eV; energy change 1.20 ± 0.02 eV

---

Start: CNC(=N)C(=O)C(Cl)Cl
1. CNC(=[NH2+])C([O-])=C(Cl)Cl; activation energy 1.63 ± 0.03 eV; energy change 0.60 ± 0.03 eV
2. C/N=C(/N)C(=O)C(Cl)Cl; activation energy 2.38 ± 0.03 eV; energy change 0.35 ± 0.03 eV
3. C/N=C1\NC1(O)C(Cl)Cl; activation energy 2.56 ± 0.03 eV; energy change 1.67 ± 0.03 eV
4. CNC(=N)C(O)=C(Cl)Cl; activation energy 3.11 ± 0.03 eV; energy change 0.41 ± 0.03 eV
5. CN=C=N.O=CC(Cl)Cl; activation energy 3.95 ± 0.03 eV; energy change 1.24 ± 0.03 eV

---

Start: BO.C#CCC
1. CC/C=C/BO; activation energy 0.62 ± 0.02 eV; energy change -2.13 ± 0.02 eV
2. CCC#CBO.[H][H]; activation energy 1.56 ± 0.02 eV; energy change -0.38 ± 0.02 eV
3. C=C(BO)CC; activation energy 1.72 ± 0.02 eV; energy change -2.08 ± 0.02 eV
4. C#CCCBO.[H][H]; activation energy 1.85 ± 0.02 eV; energy change 0.10 ± 0.02 eV
5. C#CC(C)BO.[H][H]; activation energy 1.94 ± 0.02 eV; energy change 0.04 ± 0.02 eV
6. BOC(=C)CC; activation energy 2.21 ± 0.02 eV; energy change -1.23 ± 0.02 eV